Calculated start, saddle point and product (electronic energies, gas phase; from a machine-learned potential, ±3 kJ/mol)

CCB(C)[C@]1(F)CO[C@@]1(O)F → CCB(C)C1(F)COC1=O.F (loss of hydrogen fluoride)

Reactant (Å):
C -0.24 2.20 -1.15
C 0.18 0.85 -1.79
B -0.09 -0.26 -0.73
C -1.31 -1.23 -0.82
C 0.92 -0.38 0.49
F 2.07 0.36 0.32
C 1.16 -1.79 1.05
O 0.21 -1.53 2.12
C 0.25 -0.16 1.86
O -0.95 0.47 1.86
F 1.07 0.45 2.76
H -0.10 3.02 -1.85
H -1.29 2.19 -0.86
H 0.35 2.41 -0.26
H -0.39 0.69 -2.70
H 1.24 0.92 -2.04
H -2.20 -0.69 -1.14
H -1.10 -1.94 -1.63
H -1.53 -1.80 0.08
H 0.85 -2.64 0.45
H 2.17 -1.92 1.44
H -1.26 0.55 2.77

Transition state (Å), 147 kJ/mol above it:
C -0.38 2.12 -1.23
C 0.16 0.80 -1.83
B -0.10 -0.32 -0.78
C -1.28 -1.33 -0.91
C 0.84 -0.34 0.52
F 1.91 0.49 0.41
C 1.12 -1.74 1.09
O 0.00 -1.54 2.02
C -0.02 -0.25 1.77
O -0.91 0.55 2.22
F 1.13 0.61 2.99
H -0.25 2.94 -1.93
H -1.44 2.05 -0.99
H 0.15 2.38 -0.31
H -0.35 0.60 -2.77
H 1.23 0.92 -2.03
H -2.19 -0.81 -1.20
H -1.05 -1.99 -1.76
H -1.50 -1.95 -0.04
H 0.95 -2.61 0.47
H 2.05 -1.78 1.64
H -0.11 0.98 2.87

Product (Å), at -34 kJ/mol:
C -0.17 2.11 -1.36
C 0.17 0.75 -2.02
B -0.06 -0.32 -0.91
C -1.36 -1.17 -0.80
C 1.05 -0.47 0.22
F 2.23 0.19 -0.04
C 1.22 -1.87 0.85
O 0.47 -1.43 2.03
C 0.46 -0.15 1.60
O 0.08 0.82 2.18
F -1.21 0.77 4.55
H -0.08 2.91 -2.08
H -1.19 2.12 -0.97
H 0.50 2.32 -0.53
H -0.48 0.59 -2.88
H 1.20 0.78 -2.37
H -2.24 -0.59 -1.11
H -1.27 -1.98 -1.53
H -1.56 -1.62 0.17
H 0.72 -2.70 0.37
H 2.25 -2.09 1.11
H -0.74 0.80 3.75

Changing bonds at start, saddle and product (Å; atoms numbered as listed): C9-F11 1.36, 1.88, 3.51; O10-H22 0.96, 1.12, 1.77; F11-H22 2.33, 1.30, 0.93